[R]CC(=O)CC(C)(C)C: computed barriers for 5 substituents R (electronic energies, gas phase; products apart; closed-shell steps only; lowest routes found)

R = phosphono: CC(C)(C)CC(=O)CP(=O)(O)O → CC(C)(C)C.O=C=CP(=O)(O)O

| R | barrier (eV) | reaction energy (eV) |
|---|---|---|
| phosphono | 3.83 ± 0.04 | 1.12 ± 0.04 |
| bromo | 3.85 ± 0.03 | 1.42 ± 0.03 |
| cyclopropyl | 3.90 ± 0.02 | 1.15 ± 0.02 |
| H | 3.95 ± 0.01 | 1.15 ± 0.01 |
| propargyl | 4.14 ± 0.02 | 1.28 ± 0.02 |